Loss of carbon monoxide, calculated barrier and reaction energy (gas phase, no zero-point energy; reactants and products apart; closed-shell steps only)

barrier, reaction energy in eV
- O=C(Br)C(=O)C1CO1 → O=C(Br)C1CO1.[C-]#[O+]: 1.18 ± 0.02, -0.09 ± 0.02
- CO[SiH2]Cl.O=CO → CO.O[SiH2]Cl.[C-]#[O+]: 1.75 ± 0.02, 0.49 ± 0.02
- C[Si]1(C(N)=O)CCN1 → C[Si]1(N)CCN1.[C-]#[O+]: 1.49 ± 0.03, -0.31 ± 0.03
- C=CO.COC(=O)[SiH2]Cl → C=CO[SiH2]Cl.CO.[C-]#[O+]: 0.84 ± 0.03, -0.59 ± 0.03
- CCC1(O)OCCC1=O → CCOC(=O)CC.[C-]#[O+]: 3.21 ± 0.02, -0.26 ± 0.02
- C=C=C(C=O)SC → CC#CSC.[C-]#[O+]: 2.06 ± 0.02, 0.10 ± 0.02
- CN(C)OC1COC1=O → CN(C)OCC=O.[C-]#[O+]: 2.95 ± 0.03, 0.45 ± 0.03
- O=C/C(Cl)=N\O → O/N=C/Cl.[C-]#[O+]: 3.26 ± 0.02, -0.09 ± 0.02
- CCC(C)N(C=O)/C(C)=C\N → CCC(C)N/C(C)=C\N.[C-]#[O+]: 3.76 ± 0.03, 0.66 ± 0.03